[R]C(CCF)OC(C)=O (loss of ketene): calculated barriers against R (gas phase, no zero-point energy; products apart; closed-shell steps only; lowest routes found; from a machine-learned potential, ±0.03 eV)

R = carboxy: CC(=O)OC(CCF)C(=O)O → C=C=O.O=C(O)C(O)CCF

barrier relative to R = H, reaction energy (eV)
R = carboxy, -0.06, 1.67
R = H, 0.00, 1.75
R = acetyl, 0.00, 1.65
R = dimethylphosphino, 0.02, 1.84
R = 2-hydroxyethyl, 0.18, 1.62
(R = H: 3.33 eV)